Computed reactions and barriers (gas phase, electronic energies; reactants and products apart; closed-shell steps only; from a machine-learned potential)

reactant: CCO[C:3](C)([S:2]C#[CH:1])[CH2:4]C
product: C(=[CH2:1])=[S:2].CCO/[C:3](C)=[CH:4]\C
bonds: broken S2–C3, C4–H5; formed C1–H5
reaction energy: 38 ± 3 kJ/mol
barrier: 153 ± 3 kJ/mol

reactant: CCO[C:3](CC)([S:2]C#[CH:1])[CH3:4]
product: C(=[CH2:1])=[S:2].CCO[C:3](CC)=[CH2:4]
bonds: broken S2–C3, C4–H5; formed C1–H5
reaction energy: 27 ± 3 kJ/mol
barrier: 153 ± 3 kJ/mol

reactant: C#C[S:1][C:2](CC)(OCC)[CH3:3]
product: C#C[SH:1].CCO[C:2](CC)=[CH2:3]
bonds: broken S1–C2, C3–H4; formed S1–H4
reaction energy: 93 ± 3 kJ/mol
barrier: 170 ± 3 kJ/mol

reactant: C#C[S:1][C:2](C)(OCC)[CH2:3]C
product: C#C[SH:1].CCO/[C:2](C)=[CH:3]\C
bonds: broken S1–C2, C3–H4; formed S1–H4
reaction energy: 104 ± 3 kJ/mol
barrier: 174 ± 3 kJ/mol

reactant: CCOC(C)(C[CH3:2])SC#[CH:1]
product: CCOC1(C)C[CH2:2][CH2:1][C]S1
bonds: broken C2–H3; formed C1–C2, C1–H3
reaction energy: 42 ± 3 kJ/mol
barrier: 282 ± 3 kJ/mol

reactant: C#CS[C:1](CC)([CH3:2])[O:3]CC
product: C#CS[C:1](CC)=[CH2:2].CC[OH:3]
bonds: broken C1–O3, C2–H4; formed O3–H4
reaction energy: 85 ± 3 kJ/mol
barrier: 288 ± 3 kJ/mol

reactant: C=C(C)C([OH:1])=[S:2].CC(O)(O)[N:3]=[NH:4]
product: C=C(C)C(=[O:1])[S:2][NH:4][NH:3]C(C)(O)O
bonds: broken O1–H5; formed S2–N4, H5–N3
reaction energy: -54 ± 4 kJ/mol
barrier: 227 ± 4 kJ/mol

reactant: CC(O)(O)N=[NH:3].C[C:2](C(O)=S)=[CH2:1]
product: CC(O)(O)/N=[N:3]/[C:2](C)(C(O)=S)[CH3:1]
bonds: broken N3–H4; formed C1–H4, C2–N3
reaction energy: -94 ± 4 kJ/mol
barrier: 287 ± 9 kJ/mol

reactant: C1CC1N[CH:4]=[CH2:3].N([CH3:1])=[C:2]1NON1
product: C1CC1N[CH:4]([C:2]1(N=[CH2:1])NON1)[CH3:3]
bonds: broken C1–H5; formed C2–C4, H5–C3
reaction energy: -58 ± 4 kJ/mol
barrier: 175 ± 4 kJ/mol

reactant: CCC1=CC[NH:1][C:2]1(C)[CH3:3]
product: CC/C(=C/C[NH2:1])[C:2](C)=[CH2:3]
bonds: broken N1–C2, C3–H4; formed N1–H4
reaction energy: 62 ± 3 kJ/mol
barrier: 286 ± 3 kJ/mol

reactant: CC[C:1]1=[CH:2]CN[C:3]1(C)[CH3:4]
product: CC[C@@:1]1([CH3:4])[C@@H:2]2CN[C@:3]12C
bonds: broken C3–C4; formed C1–C4, C2–C3
reaction energy: 133 ± 3 kJ/mol
barrier: 314 ± 3 kJ/mol

reactant: CC[C:1]1=CC[NH:2][C:3]1(C)C
product: CC/[CH:1]=C/C[N:2]=[C:3](C)C
bonds: broken C1–C3, N2–H4; formed C1–H4
reaction energy: 53 ± 3 kJ/mol
barrier: 361 ± 3 kJ/mol

reactant: CC[O:1][CH2:2]O[C@H](N)C[C@H](C)N
product: CC[OH:1].C[C@H](N)C[C@@H](N)O[CH:2]
bonds: broken O1–C2, C2–H3; formed O1–H3
reaction energy: 287 ± 3 kJ/mol
barrier: 314 ± 3 kJ/mol

reactant: CCOCO[C@H](N)C[C@H:1]([CH3:2])[NH2:3]
product: CCOCOC(N)C[CH:1]=[NH:3].[CH4:2]
bonds: broken C1–C2, N3–H4; formed C2–H4
reaction energy: 65 ± 3 kJ/mol
barrier: 362 ± 9 kJ/mol

reactant: C[C@H](N)C[C@@H:5](N)[O:4][CH2:3][O:2][CH2:1]C
product: CC(N)C[C:5](N)=[O:4].C[CH3:1].[O:2]=[CH2:3]
bonds: broken C1–O2, C3–O4, C5–H6; formed C1–H6
reaction energy: -5 ± 3 kJ/mol
barrier: 378 ± 3 kJ/mol

reactant: CCOCO[C@H:1]([NH2:2])[CH2:3][C@H](C)N
product: CC(N)[CH3:3].CCOCO[CH:1]=[NH:2]
bonds: broken C1–C3, N2–H4; formed C3–H4
reaction energy: 54 ± 3 kJ/mol
barrier: 457 ± 3 kJ/mol

reactant: O[CH2:2]/C(Br)=C(/Cl)C=[O:1]
product: O/[CH:2]=C(Br)\C(Cl)=C/[OH:1]
bonds: broken C2–H3; formed O1–H3
reaction energy: 10 ± 2 kJ/mol
barrier: 152 ± 2 kJ/mol

reactant: O=[CH:1]/C(Cl)=C(/Br)[CH2:2][OH:3]
product: O=[C:1]=C(Cl)C(Br)=[CH2:2].[OH2:3]
bonds: broken C1–H4, C2–O3; formed O3–H4
reaction energy: 63 ± 2 kJ/mol
barrier: 342 ± 9 kJ/mol

reactant: O=C/C(Cl)=[C:1](/Br)[CH2:2][OH:3]
product: O=C/C(Cl)=[CH:1]/Br.[CH2:2]=[O:3]
bonds: broken C1–C2, O3–H4; formed C1–H4
reaction energy: 85 ± 2 kJ/mol
barrier: 380 ± 2 kJ/mol